Computed reactions, easiest found (electronic energies, gas phase; products apart)

reaction, barrier, reaction energy (kcal/mol)
CCC(C)(S)N1C=NC1 -> C=N/C=N/C(C)(S)CC | 24.4 ± 0.6 | -11.3 ± 0.6
CCC(C)(S)N1C=NC1 -> CCC(C)([S-])[NH+]1C=NC1 | 35.6 ± 0.6 | 27.0 ± 0.6
CCC(C)(S)N1C=NC1 -> C/C=C(/C)N1C=NC1.S | 43.5 ± 0.7 | 18.3 ± 0.7
CCC(C)(S)N1C=NC1 -> C#N.C=NC(C)(S)CC | 50.6 ± 2.1 | -3.1 ± 0.6
CCC(C)(S)N1C=NC1 -> C1=NCN1.C=C(S)CC | 57.8 ± 0.7 | 21.5 ± 0.6
C#CCCC(=N)OCCF -> C=C=CNC(=C)OCCF | 50.3 ± 0.7 | 17.4 ± 0.7
C#CCCC(=N)OCCF -> C#CCCC(=N)O.C=CF | 75.9 ± 0.7 | 14.5 ± 0.7
C#CCCC(=N)OCCF -> FCCOC12CCC1=CN2 | 82.6 ± 0.7 | 40.9 ± 0.7
C#CCCC(=N)OCCF -> C=C1CC1C(=N)OCCF | 100.8 ± 0.7 | 4.2 ± 0.7